Isomers, calculated energies in kcal/mol (gas phase, electronic energies; best shapes found; ±0.5 kcal/mol)

isomer,energy
O=COC1=C(O)CC1=O,0.0
O=C=C=C(O)COC=O,6.7
C=C(O)C(=C=O)OC=O,7.7
C=C(OC=O)C(O)=C=O,13.1
O=C=C1OCOCC1=O,13.3
C=C1OC(O)=C1OC=O,28.3

isomer,energy
CC1=NO[C@H](O)O[C@@H]1Cl,0.0
CC1=NOC1(Cl)OCO,22.1
C/C(N=O)=C(\Cl)OCO,32.3

isomer,energy
CC/N=C(\C)C(=O)C=O,0.0
C=C1C(=O)C(O)N1CC,8.2
C/C=[N+]1/C(C)=C([O-])C1O,14.9

isomer,energy
Nc1csc(N)n1,0.0
N/C([S-])=N/C=C=[NH2+],55.5
N=C([S-])N1CC1=[NH2+],65.9
NC(=S)N1C=C1N,73.4
N=C(S)N1C=C1N,86.2

isomer,energy
CCN(SC)C(=O)O,0.0
CCN(S)C(=O)OC,12.8
CC/N=C(\OC)OS,43.9

isomer,energy
C/C=C(C)/C=C(/C)C(=O)C=O,0.0
C=C(/C=C(/C)C(=O)C=O)CC,2.1
CCC(C)=C=C(C)C(=O)C=O,6.0